Computed reactions, easiest found (gas phase, no zero-point energy; reactants and products apart; closed-shell steps only; machine-learned potential)

CC1(O)ONCC[Si]1(C)C

| product | barrier (kcal/mol) | reaction energy (kcal/mol) | kind |
|---|---|---|---|
| C=C1ONCC[Si]1(C)C.O | 64.9 ± 0.7 | 19.7 ± 0.7 | loss of water |
| C.C[Si]1(C)CCNOC1=O | 84.1 ± 0.7 | 1.3 ± 0.7 | loss of methane |

CC(F)C1=NOC1

| product | barrier (kcal/mol) | reaction energy (kcal/mol) | kind |
|---|---|---|---|
| C=C(N=O)C(C)F | 36.7 ± 0.5 | 0.2 ± 0.5 | ring opening |
| C=O.CC(F)=C=N | 67.4 ± 0.5 | -0.7 ± 0.5 | loss of formaldehyde |

N/N=C/SS.OP1CC=C1Cl

| product | barrier (kcal/mol) | reaction energy (kcal/mol) | kind |
|---|---|---|---|
| OP1C[C@@H](N/N=C/SS)[C@@H]1Cl | 44.5 ± 0.8 | -21.0 ± 0.8 | addition |
| N/N=C/SS[C@@H]1CP(O)[C@H]1Cl | 51.7 ± 0.8 | -27.7 ± 0.8 | addition |

C=C=C=C(N)C(C)F

| product | barrier (kcal/mol) | reaction energy (kcal/mol) | kind |
|---|---|---|---|
| CC#CC(=N)C(C)F | 46.1 ± 0.6 | -10.3 ± 0.6 | [1,5] hydrogen shift |
| C=C=CC(=N)C(C)F | 50.0 ± 0.6 | -10.5 ± 0.6 | [1,3] hydrogen shift |
| C=C=C=C(N)C=C.F | 56.2 ± 0.6 | 13.2 ± 0.6 | loss of hydrogen fluoride |
| CC#C/C(N)=C(\C)F | 56.5 ± 0.6 | -10.1 ± 0.6 | [1,5] hydrogen shift |
| C=CC#CN.C=CF | 60.7 ± 0.6 | 27.1 ± 0.6 |  |
| C=C=C1C[C@@H](F)[C@H]1N | 84.2 ± 2.1 | 5.0 ± 0.6 |  |

C/C(=N/S[O-])SN=[SH+].CC(C)C(=N)Cl

| product | barrier (kcal/mol) | reaction energy (kcal/mol) | kind |
|---|---|---|---|
| C/C(=N/SOCC(C)C(=N)Cl)SNS | 44.5 ± 2.3 | -15.3 ± 1.0 | addition |

C/C=C1\[C@@H](O)C[C@](C)(Br)[C@H]1C

| product | barrier (kcal/mol) | reaction energy (kcal/mol) | kind |
|---|---|---|---|
| C=CC1=CC[C@](C)(Br)[C@H]1C.O | 65.6 ± 0.8 | 9.9 ± 0.8 | loss of water |
| C/C=C/[C@H](C)[C@@](C)(Br)CC=O | 81.4 ± 0.8 | 10.7 ± 0.8 |  |
| C/C=C(\C=O)C(C)C(C)(C)Br | 89.8 ± 0.8 | 4.9 ± 0.8 |  |

CC1=C(C)SC(C)C1

| product | barrier (kcal/mol) | reaction energy (kcal/mol) | kind |
|---|---|---|---|
| CC(=S)[C@@]1(C)C[C@@H]1C | 63.7 ± 2.1 | 23.5 ± 0.6 | [1,3] shift of a group |
| C=CCC(C)C(C)=S | 69.9 ± 0.6 | 21.4 ± 0.6 |  |
| CC/C=C(/C)C(C)=S | 78.4 ± 0.7 | 19.4 ± 0.6 |  |

C=C1NC1SC=O

| product | barrier (kcal/mol) | reaction energy (kcal/mol) | kind |
|---|---|---|---|
| O[C@@H]1CC2=N[C@@H]2S1 | 32.7 ± 0.5 | 3.9 ± 0.5 |  |
| C=C1C=N1.OC=S | 35.6 ± 0.5 | 31.2 ± 0.5 |  |
| C=C=NCSC=O | 54.7 ± 0.5 | -15.2 ± 0.5 |  |
| S=COCC1=CN1 | 59.9 ± 0.6 | 41.2 ± 0.5 | [3,3] sigmatropic shift |
| C=C1C=N1.O=CS | 67.0 ± 0.6 | 30.3 ± 0.5 |  |
| O=CS[C@@H]1[C@H]2CN21 | 69.5 ± 0.5 | 7.3 ± 0.5 |  |
| C=C/N=C/SC=O | 69.8 ± 0.5 | -23.2 ± 0.5 |  |